Calculated reaction path (electronic energies, gas phase; from a machine-learned potential, ±0.03 eV)

C[C@]1([C@](C)(O)S)OCPO1 → CC(=S)C1(C)OCPO1.O (loss of water)

21
reactant, positions in Å
C 0.777 1.901 -0.451
C 1.180 0.492 -0.046
O 2.049 -0.082 -1.003
S 2.107 0.638 1.508
C -0.050 -0.435 0.092
C 0.270 -1.839 0.561
O -1.000 0.190 0.912
C -2.309 -0.197 0.518
P -2.212 -0.147 -1.328
O -0.616 -0.554 -1.242
H 1.682 2.475 -0.636
H 0.188 2.384 0.324
H 0.188 1.864 -1.367
H 1.516 -0.233 -1.793
H 2.664 -0.576 1.435
H 0.617 -1.815 1.590
H -0.629 -2.449 0.503
H 1.030 -2.282 -0.076
H -2.552 -1.201 0.872
H -3.014 0.517 0.935
H -2.110 1.272 -1.361

21
transition state, 1.74 eV above the reactant
C 0.796 1.917 -0.329
C 1.120 0.535 0.176
O 2.114 -0.076 -0.862
S 2.213 0.427 1.586
C -0.094 -0.417 0.173
C 0.169 -1.815 0.694
O -1.102 0.225 0.903
C -2.379 -0.139 0.389
P -2.114 -0.110 -1.440
O -0.540 -0.555 -1.202
H 1.721 2.477 -0.424
H 0.156 2.414 0.394
H 0.289 1.877 -1.293
H 1.730 -0.850 -1.304
H 2.757 -0.268 0.052
H 0.531 -1.766 1.715
H -0.757 -2.385 0.643
H 0.908 -2.335 0.084
H -2.676 -1.133 0.728
H -3.100 0.595 0.737
H -1.966 1.304 -1.477

21
product, +0.31 eV relative to the reactant
C 0.874 1.937 -0.039
C 1.013 0.719 0.819
O 1.981 -0.203 -2.563
S 2.238 0.499 1.853
C -0.097 -0.323 0.648
C 0.126 -1.647 1.338
O -1.282 0.302 1.084
C -2.397 -0.193 0.350
P -1.748 -0.288 -1.376
O -0.239 -0.596 -0.770
H 1.565 2.705 0.292
H -0.148 2.310 -0.004
H 1.108 1.675 -1.073
H 1.296 -0.564 -1.994
H 2.545 -0.946 -2.783
H 0.234 -1.498 2.408
H -0.728 -2.294 1.141
H 1.024 -2.123 0.955
H -2.701 -1.180 0.708
H -3.217 0.508 0.470
H -1.669 1.124 -1.522

Changing bonds at start, saddle and product (Å; atoms numbered as listed): C2-O3 1.41, 1.56, 3.64; S4-H15 1.34, 1.77, 4.87; O3-H15 2.56, 1.13, 0.96